Loss of acetaldehyde, calculated (gas phase, electronic energies; products apart; closed-shell steps only; machine-learned potential, ±2 kJ/mol)

(barrier, reaction energy; kJ/mol)
C=CP(C)C(C)O | C/C=P/C.CC=O | 167 | 61
CCOC(=S)CC=O | CC=O.O=CCC=S | 303 | 99
C=CP(C)C(C)O | C=CPC.CC=O | 329 | 73
C[C@@H](O)S[C@@H](O)C(=O)F | CC=O.O=C(F)C(O)S | 199 | 62
C[C@@H](O)[C@](C)(Cl)/C(Br)=C/Cl | C/C(Cl)=C(\Br)CCl.CC=O | 208 | 60
COC(C)NBO | CC=O.CNBO | 368 | 41
CCCC(=S)OCC | CC=O.CCCC=S | 308 | 98
C=COC(C)(OC)C(C)C | C=C(OC)C(C)C.CC=O | 191 | 39
C[C@@H](O)[C@](C)(Cl)/C(Br)=C/Cl | C/C(Cl)=C(/Br)CCl.CC=O | 206 | 66
C=C=C(F)CC(C)O | C=CC(=C)F.CC=O | 164 | -11
C=C=NC(CCCl)OCC | C=C/N=C/CCCl.CC=O | 179 | 4
C=CP(C)C(C)O | C/C=P\C.CC=O | 167 | 64